Calculated reactions, lowest barriers found (gas phase, no zero-point energy; relative to separate molecules; ±0.8 kcal/mol)

# B1C=COC1.C1SC12CS2

| product | barrier (kcal/mol) | reaction energy (kcal/mol) |
|---|---|---|
| C1=CB(SCC2CS2)CO1 | 33 | -55 |